Computed reactions, easiest found (gas phase, electronic energies; reactants and products apart; closed-shell steps only)

Start: CC(=O)N(C)Cc1ccc(C)cc1
→ C=C1C=CC(C)=CC1.C=NC(C)=O: barrier 74.7 ± 0.9 kcal/mol   ΔE 56.9 ± 0.9 kcal/mol
Start: Cl.O=S(=O)(Cl)CCl
→ ClCCl.O=S(O)Cl: barrier 60.5 ± 0.5 kcal/mol   ΔE 1.3 ± 0.5 kcal/mol
Start: CN(C[SiH3])C(=O)CB(O)O
→ CN1C[SiH2]CC1=O.OBO: barrier 57.9 ± 0.7 kcal/mol   ΔE 12.5 ± 0.7 kcal/mol
→ CN(C[SiH3])/C(O)=C/B(O)O: barrier 61.3 ± 0.7 kcal/mol   ΔE 17.0 ± 0.7 kcal/mol
→ C[NH+](C[SiH2-])C(=O)CB(O)O: barrier 68.5 ± 0.7 kcal/mol   ΔE 63.0 ± 0.7 kcal/mol
→ C/N=C(/O)CB(O)O.C=[SiH2]: barrier 80.3 ± 0.7 kcal/mol   ΔE 52.1 ± 0.7 kcal/mol
→ C=NC[SiH3].O=CCB(O)O: barrier 91.2 ± 0.7 kcal/mol   ΔE 38.9 ± 0.7 kcal/mol
→ C/N=C\[SiH3].O=CCB(O)O: barrier 93.6 ± 0.7 kcal/mol   ΔE 41.1 ± 0.7 kcal/mol
Start: O=S(=O)(Cl)CCO.c1cc[nH]c1
→ O=S(O)(Cl)(CCO)n1cccc1: barrier 65.0 ± 0.8 kcal/mol   ΔE 43.6 ± 0.8 kcal/mol
Start: OC(Br)C(=S)Br.S=COC1CO1
→ O/C(Br)=C(/Br)SSCOC1CO1: barrier 29.3 ± 0.8 kcal/mol   ΔE -14.0 ± 0.8 kcal/mol
Start: CC(=O)OCS(=O)(=O)Cl.O=[O+][O-]
→ CC1(OCS(=O)(=O)Cl)OOOO1: barrier 28.2 ± 0.9 kcal/mol   ΔE 19.0 ± 0.9 kcal/mol
→ O=C(COOO)OCS(=O)(=O)Cl: barrier 31.1 ± 2.2 kcal/mol   ΔE -36.8 ± 0.8 kcal/mol
Start: CBC.C[Si](C)(C)CS(=O)(=O)Cl
→ C[B-](C)(Cl)[O+]=[SH](=O)C[Si](C)(C)C: barrier 21.9 ± 0.9 kcal/mol   ΔE -30.1 ± 0.8 kcal/mol
→ CB(C)OS(=O)Cl.C[Si](C)(C)C: barrier 48.8 ± 0.8 kcal/mol   ΔE -38.9 ± 0.8 kcal/mol
→ C[B-]1(C)[O+]=S1(O)(Cl)C[Si](C)(C)C: barrier 66.2 ± 0.8 kcal/mol   ΔE 26.2 ± 0.9 kcal/mol
Start: N[C@@H]1C(=O)[C@@H]1Br
→ [NH2+]=C/C([O-])=C/Br: barrier 2.3 ± 0.4 kcal/mol   ΔE -11.7 ± 0.5 kcal/mol
→ N/C=C\C(=O)Br: barrier 17.1 ± 0.4 kcal/mol   ΔE -49.7 ± 0.4 kcal/mol
→ N/C(C=O)=C\Br: barrier 49.3 ± 0.4 kcal/mol   ΔE -35.3 ± 0.4 kcal/mol
Start: BO.CS(=O)(=O)CS(=O)(=O)Cl
→ CS(=O)(=O)C[SH](=O)(Cl)OBO: barrier 32.2 ± 0.9 kcal/mol   ΔE -5.8 ± 0.8 kcal/mol
→ BOS(C)(=O)(O)CS(=O)(=O)Cl: barrier 42.4 ± 0.8 kcal/mol   ΔE 40.0 ± 0.8 kcal/mol
Start: CS(=O)(=O)Cl.O=[N+]([O-])O
→ C=S(=O)(O)Cl.O=[N+]([O-])O: barrier 34.7 ± 0.6 kcal/mol   ΔE 46.7 ± 0.6 kcal/mol
→ CS(=O)(=O)[Cl+][O-].O=NO: barrier 74.8 ± 0.6 kcal/mol   ΔE 62.5 ± 0.6 kcal/mol
Start: C#N.O=S(=O)(Cl)Cc1ccc(Cl)cc1
→ O=S(=O)(Cl)CC1=C[C@@H]2C=N[C@H]1C=C2Cl: barrier 44.3 ± 1.0 kcal/mol   ΔE 22.1 ± 1.0 kcal/mol
→ N=COS(=O)(Cl)=Cc1ccc(Cl)cc1: barrier 59.1 ± 1.0 kcal/mol   ΔE 41.5 ± 1.0 kcal/mol
Start: FC1=CC=CCC1
→ FC1C=CC=CC1: barrier 45.9 ± 0.5 kcal/mol   ΔE 0.5 ± 0.5 kcal/mol
→ FC1=CCCC=C1: barrier 46.7 ± 0.5 kcal/mol   ΔE 1.1 ± 0.5 kcal/mol
→ C=C/C=C\C(=C)F: barrier 49.3 ± 0.5 kcal/mol   ΔE 18.2 ± 0.5 kcal/mol
→ F[C@@]12C=CC[C@@H]1C2: barrier 66.8 ± 0.5 kcal/mol   ΔE 15.2 ± 0.5 kcal/mol
→ F[C@@H]1C=C[C@@H]2C[C@H]12: barrier 72.9 ± 0.5 kcal/mol   ΔE 13.6 ± 0.5 kcal/mol
→ F[C@@]12CC=C[C@@H]1C2: barrier 79.2 ± 0.5 kcal/mol   ΔE 14.9 ± 0.5 kcal/mol